Loss of formaldehyde, calculated (electronic energies, gas phase; products apart; closed-shell steps only)

reaction energy, barrier in eV
CC/C(C)=C\NOC | C=O.CCC(C)C=N | -1.08 ± 0.02 | 1.15 ± 0.03
O=C/C=C/CCO | C/C=C/C=O.C=O | 0.78 ± 0.01 | 4.09 ± 0.01
COC[C@]1(C)PCCN[C@H]1C | C=O.CC1NCCPC1(C)C | 0.32 ± 0.03 | 3.64 ± 0.09
C=C(C)BOC=O | C=C(C)B=O.C=O | 0.58 ± 0.02 | 2.15 ± 0.02
CCC(C)(C=O)CCl | C=C(CC)CCl.C=O | 1.38 ± 0.02 | 3.46 ± 0.03
CO[C@]1(Cl)C(O)=CC[C@@H]1F | C=O.OC1=C(Cl)C(F)CC1 | 0.44 ± 0.03 | 2.42 ± 0.03
C=CC(C)(CO)/N=C(\C)C=N | C=CC(C)/N=C(\C)C=N.C=O | 0.74 ± 0.03 | 3.90 ± 0.03
C=C(CO)C(CC=O)OC | C/C(=C\CC=O)CO.C=O | 0.41 ± 0.02 | 2.24 ± 0.02
O/C=C1/CN1CO | C=O.O/C=C1/CN1 | 0.93 ± 0.02 | 1.90 ± 0.02
C#CC(CO)(CO[SiH2]Cl)OC | C#CC(CO[SiH2]Cl)OC.C=O | 0.96 ± 0.03 | 4.14 ± 0.03
C#CC(C)(C#C)CO | C#CC(C)C#C.C=O | 0.92 ± 0.01 | 4.02 ± 0.01
C=C([C@H](N)CC)[C@](C)(F)CO | C=C([C@H](C)F)[C@H](N)CC.C=O | 1.11 ± 0.03 | 4.30 ± 0.03
OC/C(Cl)=C/CS | C=O.SC/C=C\Cl | 0.93 ± 0.02 | 3.95 ± 0.02
COC1(N)CCSC1=O | C=O.NC1=C(O)SCC1 | 1.47 ± 0.03 | 2.62 ± 0.03
CNCN(C)CO | C=O.CNCNC | 0.97 ± 0.02 | 1.83 ± 0.02